Computed barriers for different R in [R]CC(=O)OCC=C (gas phase, electronic energies; closed-shell steps only; lowest routes found; from a machine-learned potential, ±0.5 kcal/mol)

R = methylsulfinyl: C=CCOC(=O)CS(C)=O → C=CCO.CS(=O)C=C=O

barrier, kcal/mol
C=CCOC(=O)CC(=O)O → C=CCO.O=C=CC(=O)O: 69
C#CCC(=O)OCC=C → C#CC=C=O.C=CCO: 73
C=CCOC(=O)C[Si](C)(C)C → C=CCO.C[Si](C)(C)C=C=O: 75
C=CCOC(=O)CS(C)=O → C=CCO.CS(=O)C=C=O: 75
C=CCOC(=O)CCl → C=CCO.O=C=CCl: 75
C=CCOC(=O)Cc1cccs1 → C=CCO.O=C=Cc1cccs1: 75
C=CCOC(=O)CCF → C=CCO.O=C=CCF: 76
C=CCOC(=O)CC(C)C → C=CCO.CC(C)C=C=O: 77
C=CCOC(=O)CC → C=CCO.CC=C=O: 77
C=CCOC(=O)CC(F)F → C=CCO.O=C=CC(F)F: 77
C=CCOC(=O)CCC#N → C=CCO.N#CCC=C=O: 78
C=CCOC(=O)CC(=C)C → C=C(C)C=C=O.C=CCO: 78
C=CCOC(=O)CCOC → C=CCO.COCC=C=O: 78
C=CCOC(=O)CCCO → C=CCO.O=C=CCCO: 81
C=CCOC(=O)CCC → C=CCO.CCC=C=O: 83
C=CCCC(=O)OCC=C → C=CCC=C=O.C=CCO: 84